Isomers, calculated energies in kcal/mol (electronic energies, gas phase; best shapes found)

isomer,energy
CC(=O)C1CC(C)(C)CC1=O,0.0
CC(=O)C(=C=O)CC(C)(C)C,15.6 ± 0.4
CC(=O)/C(C=O)=C/C(C)(C)C,26.2 ± 0.5
CC1=C(CC(C)(C)C)C(=O)O1,27.9 ± 0.4
C=C(O)C(=C=O)CC(C)(C)C,32.6 ± 0.4
CC(C)(C)C/C(C=O)=C1/CO1,52.4 ± 0.5
C/C(O)=C1\C(=O)C1C(C)(C)C,53.7 ± 0.5

isomer,energy
C/C=C/C(=O)C(=O)c1ccc(F)cc1,0.0
C=C(C)C(=O)C(=O)c1ccc(F)cc1,0.3 ± 1.0
C=C/C=C(\O)C(=O)c1ccc(F)cc1,1.2 ± 1.0
C=CCC(=O)C(=O)c1ccc(F)cc1,4.6 ± 1.0
O=C(C(=O)C1CC1)c1ccc(F)cc1,6.6 ± 1.0
O=C(c1ccc(F)cc1)[C@]1(O)[C@H]2C[C@H]21,36.1 ± 1.0

isomer,energy
C[C@H]1[C@H]2CC=NO[C@]1(F)C2,0.0
C[C@@H]1C(F)=C[C@@H]1C/C=N\O,14.4 ± 0.7
C[C@@H]1[C@@H](F)C[C@@H]1/C=C\N=O,23.3 ± 0.7
C[C@@H]1C(F)=C[C@@H]1CCN=O,30.5 ± 0.7

isomer,energy
N=COc1cc(N)oc1C=O,0.0
Nc1cc(O/C=N/C=O)co1,2.3 ± 0.8
N=COC1=C(C=O)OC(=N)C1,8.1 ± 0.8

isomer,energy
CCC(=C=O)P(C)C,0.0
C/C=C(/C=O)P(C)C,0.4 ± 0.6
CC/C(=P\C)C(C)=O,0.8 ± 0.6
C=P(C)=C(C=O)CC,27.6 ± 0.6

isomer,energy
NC(=O)C(=O)c1ccc(N)cc1,0.0
N=C(O)C(=O)c1ccc(N)cc1,14.6 ± 0.8
N=C1C=CC(C(=O)C(N)=O)=CC1,28.8 ± 0.8
NC1=C[C@H]2NC(=O)C(=O)[C@@H]2C=C1,36.9 ± 0.8

isomer,energy
C=C=C(CC=N)C(=O)O,0.0
CC#CC/C=N\C(=O)O,1.2 ± 0.6
C=C=CC/C=N\C(=O)O,3.4 ± 0.6
C=C=C1CC=NC1(O)O,8.2 ± 0.6
C=C=C1CC1N=C(O)O,31.7 ± 0.6

isomer,energy
C=CCC(=O)C(=O)/C=C/C,0.0
C=C/C=C(\O)C(=O)CC=C,0.8 ± 0.4
C=CCC(=O)C(=O)C1CC1,6.5 ± 0.4
C=C/C=C(/O)C(=O)C1CC1,11.3 ± 0.4
O=C1CCCOC1=C1CC1,18.2 ± 0.4
C=C/C=C1/OC1(O)C1CC1,39.6 ± 0.4

isomer,energy
O=C/C(=C/C(F)F)c1cccs1,0.0
O=C=C(CC(F)F)c1cccs1,0.8 ± 0.8
O=C=C1CC(F)(F)C12CC=CS2,27.2 ± 0.8
C=C=CC(=S)C(=C=O)CC(F)F,40.6 ± 0.8

isomer,energy
CC1=C[SiH2]C=C1C#CON,0.0
CC1=C(C#CON)C[SiH]=C1,18.9 ± 0.7
CC1=C(C#CON)C=[SiH]C1,21.6 ± 0.7
C=C=C[SiH2]C=C=C=CON,26.4 ± 0.7